Loss of hydrogen bromide, calculated barrier and reaction energy (gas phase, no zero-point energy; reactants and products apart; closed-shell steps only)

barrier, reaction energy in kJ/mol
- C=C(CBr)C(C)C(C)=N → Br.C=C1CCC(=N)C1C: 310 ± 3, 21 ± 3
- C=C[C@H](Cl)[C@](C)(Br)CC → Br.C=CC(Cl)C(=C)CC: 207 ± 3, 92 ± 3
- CC/C=C(/C)Br → Br.C=C=CCC: 264 ± 2, 142 ± 2
- C/C(SSCF)=C(\Br)CC=N → Br.CC(=C=CC=N)SSCF: 269 ± 3, 118 ± 4
- C/N=C(/OC)C(F)(Br)OC → Br.C=N/C(OC)=C(/F)OC: 203 ± 3, 133 ± 3
- COC#CC#N.O=C(Br)C(O)F → Br.COC#CC#N.O=C=C(O)F: 295 ± 4, 209 ± 4